Computed reactions, easiest found (electronic energies, gas phase; products apart; machine-learned potential, ±2 kJ/mol)

**C#C/N=C/C(O)C#N**
→ C#CNCC(=O)C#N: activation energy 180 kJ/mol; ΔE = -14 kJ/mol
→ C#C/N=C/C=O.[C-]#[NH+]: activation energy 358 kJ/mol; ΔE = 130 kJ/mol